Isomers by computed energy, kcal/mol (gas phase, no zero-point energy; best shapes found)

| isomer | energy |
|---|---|
| CCCCC(=O)O | 0.0 |
| CCCCOC=O | 14.7 ± 0.3 |
| OC1CCCCO1 | 17.3 ± 0.3 |
| O=CCCCCO | 28.3 ± 0.3 |
| C=CCCC(O)O | 29.1 ± 0.3 |
| O/C=C/CCCO | 36.0 ± 0.3 |

| isomer | energy |
|---|---|
| CC(C)SCC(C)(C)C | 0.0 |
| CCC(C)(C)SC(C)C | 1.5 ± 0.6 |
| CCCSCC(C)(C)C | 1.6 ± 0.6 |

| isomer | energy |
|---|---|
| NC/C=C/CBr | 0.0 |
| BrCCC1CN1 | 9.1 ± 0.4 |
| [CH2-]/[NH+]=C\CCBr | 30.0 ± 0.4 |
| [CH2-]/[NH+]=C/CCBr | 32.9 ± 0.4 |

| isomer | energy |
|---|---|
| C[Si]1(N=C=S)COCO1 | 0.0 |
| C[SiH](COC=O)N=C=S | 22.5 ± 0.6 |
| N#CSC[SiH]1COCO1 | 46.1 ± 0.6 |
| S=C=N[SiH]1COCOC1 | 49.2 ± 0.6 |

| isomer | energy |
|---|---|
| O=C(O)/C=C/Cl | 0.0 |
| O=C(Cl)/C=C\O | 1.7 ± 0.4 |
| O=C(Cl)/C=C/O | 7.5 ± 0.5 |
| O=C/C=C(/O)Cl | 18.8 ± 0.4 |
| O=C=CC(O)Cl | 22.6 ± 0.4 |

| isomer | energy |
|---|---|
| FC1=NC(=S)CCN1 | 0.0 |
| FC1(N=C=S)CCN1 | 17.1 ± 0.6 |
| N=CC/C(F)=N\C=S | 24.4 ± 0.6 |

| isomer | energy |
|---|---|
| BCNC(=C\C)/C=N/N | 0.0 |
| BCNC(=C)C(C)N=N | 5.0 ± 0.6 |
| BCNC1=CN(N)C1C | 21.1 ± 0.6 |
| BC/N=C\[CH-]/[N+](N)=C\C | 34.4 ± 0.6 |

| isomer | energy |
|---|---|
| CCC1CNC/C1=C(/C)CO | 0.0 |
| C=C([C@@H](C)CO)[C@@H](C=N)CC | 6.7 ± 0.8 |
| CC[C@@H]1CNC[C@H]1[C@]1(C)CO1 | 8.7 ± 0.8 |
| C=NC/C(=C\CC)C(C)CO | 11.4 ± 0.8 |

| isomer | energy |
|---|---|
| C=CCC(C)CF | 0.0 |
| CC(F)CC1CC1 | 2.3 ± 0.5 |
| CC(CF)C1CC1 | 5.2 ± 0.5 |

| isomer | energy |
|---|---|
| C/N=C1\C(=O)SCCN1C | 0.0 |
| C=CSC(=O)/C(=N/C)NC | 8.8 ± 0.7 |
| C=CN(C)/C(=N/C)C(=O)S | 14.4 ± 0.7 |
| C=CN(C)/C(=N/C)C(O)=S | 15.3 ± 0.7 |
| C=NC1=C(O)SCCN1C | 23.6 ± 0.7 |
| CNC(=C=O)N(C)CC=S | 46.4 ± 0.7 |
| C/N=C1\C(=O)S[CH-]C[NH+]1C | 62.7 ± 0.7 |